Isomers, calculated energies in kcal/mol (gas phase, no zero-point energy; best shapes found)

| isomer | energy |
|---|---|
| [NH-]C(C=[NH2+])=C(Br)Br | 0.0 |
| NC1NC1=C(Br)Br | 1.6 ± 0.5 |
| N/C=[NH+]\[C-]=C(Br)Br | 4.5 ± 0.5 |
| [NH3+]C1[N-]C1=C(Br)Br | 33.7 ± 0.5 |

| isomer | energy |
|---|---|
| C/C=C1\CN=C(C)C1C | 0.0 |
| CC#CC(C)C/N=C/C | 32.5 ± 0.6 |
| C=NC(C)C(C)=C=CC | 37.3 ± 0.6 |

| isomer | energy |
|---|---|
| CC(/C=C(/F)S)=C/C=O | 0.0 |
| C/C(=C\C(F)=S)C1CO1 | 13.7 ± 0.6 |
| CC(=C=C(F)S)CC=O | 18.6 ± 0.6 |
| CC(=C=C(F)S)C1CO1 | 40.0 ± 0.6 |

| isomer | energy |
|---|---|
| CNNC(=O)C1=CB1C | 0.0 |
| CB/C=C1\C(=O)NN1C | 5.0 ± 0.7 |
| CBC#CC(=O)NNC | 9.3 ± 0.7 |
| CBC#C/C(O)=N\NC | 17.8 ± 0.7 |

| isomer | energy |
|---|---|
| C=C1C=CC(=O)O1 | 0.0 |
| C#C/C=C\C(=O)O | 28.8 ± 0.3 |
| O=C=CC=C=CO | 51.5 ± 0.3 |
| C=C=CC1OC1=O | 55.0 ± 0.3 |
| OC1=CC=C=CO1 | 63.9 ± 0.3 |
| C#CC=C=C(O)O | 72.2 ± 0.3 |

| isomer | energy |
|---|---|
| CC(=O)OCS(=O)(=O)O | 0.0 |
| CC1(O)OCS(=O)(=O)O1 | 13.5 ± 0.7 |
| CC(=O)OC=S(=O)(O)O | 55.0 ± 0.6 |
| C=C1OCS(=O)(O)(O)O1 | 65.0 ± 0.6 |